Easiest reactions found, calculated (gas phase, electronic energies; products apart; machine-learned potential)

From [N-]=[N+]=N/C=C\CF

| product | barrier (kcal/mol) | reaction energy (kcal/mol) |
|---|---|---|
| FCC1C=N1.N#N | 32.2 ± 2.1 | -26.0 ± 0.5 |
| FCC1C=NN=N1 | 36.4 ± 0.5 | -6.2 ± 0.5 |
| N=NN=C=CCF | 65.7 ± 0.5 | 25.6 ± 0.5 |
| [N-]=[NH+]/N=C\C=C/F | 65.8 ± 0.6 | 36.4 ± 0.5 |